Computed reactant, transition state and product (gas phase, electronic energies; ±3 kJ/mol)

C=C1C2=C(C)CCNC12 → C=C1[C@@H]2N3CC[C@@H](C)[C@@]123

Start (Å)
C 2.43 -0.44 1.96
C 1.37 -0.65 1.18
C 0.02 -0.41 0.81
C -0.83 0.49 0.31
C -1.17 1.79 0.96
C -1.32 0.22 -1.09
C -0.47 -0.83 -1.86
N 0.91 -1.03 -1.38
C 0.80 -1.40 0.02
H 3.37 -0.92 1.73
H 2.37 0.19 2.83
H -0.94 2.62 0.29
H -0.62 1.92 1.89
H -2.24 1.85 1.18
H -1.29 1.18 -1.62
H -2.37 -0.09 -1.11
H -0.43 -0.56 -2.91
H -0.95 -1.80 -1.79
H 1.43 -0.17 -1.45
H 0.63 -2.46 0.18

Saddle point (Å), 282 kJ/mol above the start
C 1.87 -1.39 2.20
C 1.26 -0.82 1.14
C 0.53 0.45 1.21
C -0.37 0.86 0.21
C -0.83 2.29 0.24
C -1.23 -0.03 -0.77
C -0.35 -0.68 -1.86
N 0.96 -0.66 -1.20
C 1.01 -1.44 -0.18
H 2.34 -2.36 2.12
H 1.88 -0.88 3.15
H -0.87 2.71 -0.77
H -0.17 2.89 0.86
H -1.84 2.35 0.65
H -2.02 0.59 -1.19
H -1.70 -0.82 -0.18
H -0.31 -0.08 -2.77
H -0.69 -1.69 -2.10
H 0.75 0.61 -0.43
H 0.48 -2.40 -0.20

Product (Å), 42 kJ/mol from the start
C 1.72 -0.81 2.43
C 1.33 -0.79 1.16
C 0.85 0.03 0.07
C -0.25 0.99 -0.25
C -1.19 1.26 0.90
C -0.90 0.27 -1.45
C 0.24 -0.53 -2.10
N 1.27 -0.83 -1.06
C 0.65 -1.50 0.10
H 1.77 -1.74 2.97
H 2.02 0.10 2.93
H -2.01 1.90 0.58
H -0.68 1.74 1.73
H -1.62 0.32 1.27
H -1.37 0.96 -2.15
H -1.68 -0.40 -1.08
H 0.75 0.07 -2.86
H -0.09 -1.45 -2.57
H 0.20 1.92 -0.59
H -0.30 -2.01 0.09

Changing bonds at start, saddle and product (Å; atoms numbered as listed): N8–H19 1.01, 1.50, 2.99; C3–N8 2.44, 2.68, 1.48; C4–H19 2.94, 1.31, 1.09